Computed reactant, transition state and product (electronic energies, gas phase; ±0.5 kcal/mol)

C#COC1CCC1 → C1=CCC1.C=C=O (loss of ketene)

Reactant (Å):
C -1.69 -2.46 0.08
C -0.68 -1.99 0.54
O 0.42 -1.52 1.05
C 0.76 -0.18 0.63
C -0.27 0.94 0.77
C 0.32 1.53 -0.53
C 0.88 0.12 -0.86
H -2.57 -2.89 -0.31
H 1.68 0.03 1.17
H -1.27 0.55 0.59
H -0.25 1.54 1.68
H 1.13 2.24 -0.32
H -0.37 1.97 -1.24
H 0.14 -0.45 -1.42
H 1.85 0.03 -1.33

Transition state (Å), 35 kcal/mol above it:
C -2.24 -0.89 -0.18
C -1.67 -1.01 0.93
O -0.73 -1.01 1.70
C 0.87 -0.47 0.52
C 0.89 1.04 0.66
C 0.59 1.11 -0.87
C 0.42 -0.43 -0.82
H -3.13 -0.92 -0.76
H 1.43 -1.21 1.05
H 0.12 1.43 1.31
H 1.86 1.44 0.96
H 1.45 1.43 -1.45
H -0.29 1.67 -1.16
H -0.82 -0.63 -0.73
H 0.71 -1.14 -1.59

Product (Å), at -13 kcal/mol:
C -2.41 -0.60 0.06
C -1.87 -0.77 1.24
O -1.39 -0.91 2.28
C 1.28 -0.57 0.27
C 1.10 0.91 0.49
C 0.81 0.99 -1.04
C 1.04 -0.50 -1.05
H -3.45 -0.33 -0.01
H 1.53 -1.38 0.94
H 0.26 1.19 1.13
H 1.99 1.45 0.82
H 1.53 1.58 -1.61
H -0.20 1.32 -1.30
H -1.80 -0.74 -0.82
H 1.02 -1.24 -1.84

Changing bonds at start, saddle and product (Å; atoms numbered as listed): O3–C4 1.44, 2.06, 3.36; C7–H14 1.09, 1.26, 2.86; C1–H14 3.10, 1.55, 1.08


[BH3-]/[O+]=C/C1=CC1 → BOCC1=CC1 ([1,3] hydrogen shift)

Reactant (Å):
C 0.97 2.19 0.44
C 0.40 1.07 0.11
C 0.08 2.23 -0.78
C 0.21 -0.32 0.42
O -0.52 -1.03 -0.26
H 1.60 2.75 1.10
H -0.89 2.70 -0.70
H 0.55 2.29 -1.75
H 0.73 -0.75 1.28
B -0.73 -2.60 0.12
H -1.91 -2.68 0.29
H -0.05 -2.76 1.10
H -0.33 -3.16 -0.87

Transition state (Å), 17 kcal/mol above it:
C 0.98 1.86 0.44
C 0.58 0.71 -0.02
C -0.22 1.89 -0.48
C 0.79 -0.72 -0.10
O 0.26 -1.41 -0.99
H 1.67 2.45 1.01
H -1.20 2.04 -0.05
H -0.10 2.25 -1.49
H 1.51 -1.15 0.59
B -0.94 -1.98 0.28
H -1.92 -1.60 -0.27
H -0.66 -1.31 1.25
H -0.64 -3.12 0.37

Product (Å), at -38 kcal/mol:
C 1.10 1.86 0.31
C 0.60 0.67 0.27
C -0.38 1.79 0.05
C 0.73 -0.79 0.39
O 0.13 -1.43 -0.74
H 1.95 2.52 0.44
H -1.07 2.07 0.85
H -0.75 1.97 -0.95
H 1.78 -1.08 0.41
B -1.07 -2.01 -0.63
H -1.53 -2.49 -1.62
H 0.24 -1.13 1.31
H -1.63 -2.04 0.43

Bond lengths, start to saddle to product (Å; atoms in order): B10–H12 1.21, 1.22, 2.50; C4–H12 2.55, 2.07, 1.09